[1,4] hydrogen shift: 12 computed examples (electronic energies, gas phase; closed-shell steps only)

(reaction energy, barrier; kcal/mol)
- C/C=C1/CN=C(N)CO1 → CCC1=[O+][CH-]C(N)=NC1: 31.1 ± 0.6, 78.1 ± 2.1
- C=C(CO)NN → C/C(CO)=[NH+]/[NH-]: 11.3 ± 0.4, 75.7 ± 0.4
- C=C=CN([SiH3])CO → C=C[CH-]/[N+]([SiH3])=C\O: 17.7 ± 0.5, 39.8 ± 0.5
- COC(C)NC(C)=C=O → CO/C(C)=[NH+]\C(C)=C\[O-]: 10.8 ± 0.6, 36.0 ± 0.6
- S=NC1(CCl)CCN=N1 → [S-]NC1(CCl)CC=[N+]=N1: 12.0 ± 2.1, 40.2 ± 2.1
- N=C(N)C(Cl)N(S)C#CO → N=C(N)C(Cl)[N+]([S-])=C=CO: 2.1 ± 0.7, 36.2 ± 0.7
- CC(=C=N)NN → C[C-](C=N)[NH+]=N: -4.7 ± 0.4, 34.9 ± 0.5
- NC1CCOC(=C=O)O1 → [NH2+]=C1CCO/C(=C\[O-])O1: 19.4 ± 0.6, 55.5 ± 0.8
- F[C@@H]1C([SiH3])=CN[C@@H]1S → F[C@@H]1[C@@H]([SiH3])C=[NH+][C@@H]1[S-]: 25.8 ± 0.6, 35.1 ± 0.6
- CN1CC(F)=N1 → C=[N+]1CC(F)[N-]1: 11.8 ± 0.4, 65.1 ± 0.5
- C=C(C=S)SC → C=[S+]/C(C)=C\[S-]: 23.1 ± 0.5, 50.5 ± 0.4
- C=C=CN([SiH3])CO → C=C[CH-][N+](=[SiH2])CO: 13.1 ± 0.6, 34.1 ± 0.5